Hydrogen shift, calculated reaction energy and barrier (gas phase, no zero-point energy; closed-shell steps only)

reaction energy, barrier in kcal/mol
C=CCc1cccnc1CCl | C=C/C=C1\CC=CN=C1CCl | 25.5 ± 0.8 | 95.9 ± 0.8
Cc1cccnc1N=[N+]=[N-] | C=C1C=CC=N/C1=N/N=N | 45.2 ± 0.7 | 66.7 ± 0.7
CN1OCCC[SiH2]1 | CN1[OH+]CCC[SiH-]1 | 76.1 ± 0.5 | 76.8 ± 0.5
C#Cc1cccnc1S | C#Cc1ccc[nH]c1=S | 1.0 ± 0.6 | 29.3 ± 0.6
N#Cc1ccc(-c2ncccc2N)cc1 | N#Cc1ccc(C2=NC=CCC2=N)cc1 | 28.9 ± 1.1 | 82.5 ± 1.1
C/N=C1/OCCBC1=S | C/N=C1/[O+]=CC[BH2-]C1=S | 19.5 ± 0.6 | 23.8 ± 0.6
C=C(C)c1ncccc1O | C=C(C)C1=NC=CCC1=O | 22.2 ± 0.7 | 78.0 ± 0.7
C[C@@H]1C=C[C@@H](N)C2=C(Br)CN21 | CC1C=C[C-](N)C2=C(Br)C[NH+]21 | 32.8 ± 0.8 | 76.4 ± 0.8
CN1C2CC(=O)N(N)P1ON2 | C[NH+]1C2C=C([O-])N(N)P1ON2 | 42.1 ± 0.8 | 59.1 ± 0.8
Fc1ncccc1[SiH3] | FC1=NC=CCC1=[SiH2] | 45.8 ± 0.6 | 83.2 ± 0.6
[N-]=[N+]=Cc1ncccc1O | N=N/C=C1/N=CC=C=C1O | 71.3 ± 2.1 | 117.7 ± 0.7
C/N=C1/OCCBC1=S | C/N=C1/[OH+]CC=[BH-]C1=S | 45.2 ± 0.6 | 54.9 ± 0.6
CCc1ncccc1-c1ccc(C)cc1 | C/C=C1/NC=CC=C1c1ccc(C)cc1 | 24.7 ± 1.1 | 71.5 ± 1.1
Cc1ccc(-c2cccnc2O)cc1 | Cc1ccc(-c2ccc[nH]c2=O)cc1 | -0.4 ± 1.0 | 35.8 ± 1.0
C=Cc1cccnc1CC#N | C=CC1=CC=CN/C1=C/C#N | 15.2 ± 0.8 | 58.1 ± 0.8